Calculated relative energies of isomers, kJ/mol (gas phase, no zero-point energy; best shapes found; machine-learned potential, ±2 kJ/mol)

O=CC1(C(=O)Cl)CC1  0
O=C1OC(Cl)C12CC2  30
O=C1OC=C1CCCl  64

---

C=CC(C)NC=O  0
CC1CCOC=N1  3
C=NC(C)CC=O  60
C=CC(C)/N=C\O  60
[C-]#[N+]C(C)CCO  80

---

C=NC1=CC(C)=C(C)C(C)O1  0
C=NC(=O)/C=C(C)\C(C)=C/C  18
C=C/C(C)=C(/C)CC(=O)N=C  23

---

COCSC/C=[NH+]\[BH2-]Br  0
COCSCC(=[NH2+])[BH2-]Br  20
COCSC(=[NH2+])C[BH2-]Br  46

---

CCC(OC)C(N)=O  0
CO[C@@H]1CCO[C@H]1N  93
CO/C(=C\N)CCO  128
C=C[C@@H](OC)[C@H](N)O  129
COC(C=N)CCO  133

---

CC1=C(O)Cc2ccoc21  0
C=C1c2occc2CC1O  12
CC1=CC(O)c2ccoc21  24
CC1(O)C=Cc2ccoc21  31
CC1=c2occc2=CC1O  55
C[C@@]12O[C@@H]1Cc1ccoc12  64